Isomers, calculated energies in kJ/mol (electronic energies, gas phase; best shapes found; machine-learned potential, ±2 kJ/mol)

| isomer | energy |
|---|---|
| CC=C=C/N=N/C | 0 |
| C/C=C/[C]/N=N/C | 25 |
| CC=C=C=NNC | 38 |